Calculated reactions (gas phase, no zero-point energy; relative to separate molecules; closed-shell steps only; from a machine-learned potential)

Start: C1=CC2=C(CS2)O1.C=C(C=O)N=N
→ C=C(C=O)[N-]NC12C[S+]=C1C=CO2: barrier 12 ± 1 kcal/mol  (addition)
→ N=[N+]1/C(=C\[O-])C[C@]23C=CO[C@]12CS3: barrier 23 ± 1 kcal/mol  ([3+2] cycloaddition)
→ C=C(C=O)NNC12C=COC1=CS2: barrier 40 ± 1 kcal/mol  (addition)
Start: C=C1C(=S)C(=O)CN1O
→ CC1=[N+]([O-])CC(=O)C1=S: barrier 29 ± 1 kcal/mol  ([1,4] hydrogen shift)
→ C=C1N=CC(=O)C1=S.O: barrier 54 ± 1 kcal/mol  (loss of water)
→ C=C(O)C(=S)C(=C)N=O: barrier 58 ± 1 kcal/mol
→ C=C1N2CC(=O)C1(S)O2: barrier 74 ± 1 kcal/mol
→ C=C1C(=S)C(O)=CN1O: barrier 77 ± 1 kcal/mol  ([1,3] hydrogen shift)
→ C=C(N=O)C(=S)C(C)=O: barrier 108 ± 1 kcal/mol
Start: C=C1NC1(O)F
→ C=C(N)C(=O)F: barrier 25 ± 1 kcal/mol
→ C=C1NC1=O.F: barrier 44 ± 1 kcal/mol  (loss of hydrogen fluoride)
→ C=CNC(=O)F: barrier 47 ± 1 kcal/mol
Start: COCC(C)(F)NN
→ COC/C(C)=[NH+]/[NH-].F: barrier 32 ± 1 kcal/mol  (loss of hydrogen fluoride)
→ CO/C=C(\C)NN.F: barrier 41 ± 1 kcal/mol  (loss of hydrogen fluoride)
→ C=C(F)COC.NN: barrier 72 ± 1 kcal/mol
→ CC/C(F)=N/N.CO: barrier 103 ± 1 kcal/mol  (loss of methanol)
Start: CCO[C@H](CC)[C@H](C)F
→ C=CC(CC)OCC.F: barrier 62 ± 1 kcal/mol  (loss of hydrogen fluoride)
→ CC/C=C(/C)F.CCO: barrier 76 ± 1 kcal/mol  (loss of ethanol)
Start: C=C(Br)[C@H](N)[C@@H](C)Br
→ Br.C=C(Br)/C(N)=C/C: barrier 56 ± 1 kcal/mol  (loss of hydrogen bromide)
→ Br.C=CC(N)C(=C)Br: barrier 58 ± 1 kcal/mol  (loss of hydrogen bromide)
→ C/C(Br)=C/N.C=CBr: barrier 59 ± 1 kcal/mol
→ Br.C=C=C(N)C(C)Br: barrier 71 ± 1 kcal/mol  (loss of hydrogen bromide)
→ Br.C#C[C@H](N)[C@@H](C)Br: barrier 72 ± 1 kcal/mol  (loss of hydrogen bromide)
→ C[C@@H](Br)[C@H]1N[C@]1(C)Br: barrier 82 ± 1 kcal/mol
→ C=C(Br)C=N.CCBr: barrier 102 ± 1 kcal/mol
→ C=CBr.CC(Br)C=N: barrier 104 ± 1 kcal/mol
Start: N/C=C/N(C[SiH3])CCl
→ NC/C=[N+](\[CH-][SiH3])CCl: barrier 52 ± 1 kcal/mol  ([1,4] hydrogen shift)
→ NCC1[SiH2]CN1CCl: barrier 59 ± 1 kcal/mol
→ C=[SiH2].NC/C=N/CCl: barrier 61 ± 1 kcal/mol
→ N=CCN(C[SiH3])CCl: barrier 64 ± 1 kcal/mol  ([1,3] hydrogen shift)
→ [NH3+]/C=[C-]/N(C[SiH3])CCl: barrier 65 ± 1 kcal/mol  ([1,3] hydrogen shift)
Start: C=C[C@H]1OO[C@@H]1C
→ C=CC=O.CC=O: barrier 26 ± 2 kcal/mol  (retro-[2+2] cycloaddition)